[1,5] shift of a group: 6 computed examples (gas phase, electronic energies; closed-shell steps only; machine-learned potential)

(reaction energy, barrier; kcal/mol)
C=C1C=C(Br)C1(Cl)SC → CSCC1=CC(Br)=C1Cl: 33 ± 1, 62 ± 2
C/C(C=N)=C/C(O)S → CC(=C/NS)/C=C/O: 10 ± 1, 40 ± 1
C=C/C=C(/Cl)C(C)=S → CC/C=C\C(Cl)=C=S: 9 ± 1, 69 ± 1
COC1=C=NC=C(O)C1 → COC1(O)C=NC#CC1: 23 ± 1, 77 ± 1
CC/C(Br)=C\C#N → C=C(Br)C=C=NC: 31 ± 1, 82 ± 2
CC1=CC(C)=C(N)C1(O)F → CC1=CC(C)=C(F)C1(N)O: 10 ± 1, 58 ± 1